Calculated start, saddle point and product (gas phase, no zero-point energy; from a machine-learned potential, ±2 kJ/mol)

C#C/C(=C\O)OCCC → C=C=C(C=O)OCCC ([1,5] hydrogen shift)

19
reactant, positions in Å
C -3.24 -0.85 -1.01
C -2.35 -0.25 -0.45
C -1.35 0.46 0.28
C -1.65 1.08 1.44
O -2.88 1.12 1.99
O -0.08 0.56 -0.24
C 0.57 -0.70 -0.40
C 1.96 -0.44 -0.94
C 2.82 0.38 0.02
H -4.00 -1.37 -1.53
H -0.90 1.62 1.99
H -3.49 0.62 1.43
H 0.62 -1.20 0.57
H -0.01 -1.32 -1.08
H 1.86 0.07 -1.90
H 2.42 -1.40 -1.14
H 3.81 0.55 -0.40
H 2.36 1.35 0.21
H 2.93 -0.14 0.97

19
transition state, 154 kJ/mol above the reactant
C -3.34 -0.84 0.10
C -2.19 -0.48 -0.34
C -1.32 0.54 0.00
C -1.85 1.30 1.06
O -3.03 1.16 1.53
O -0.00 0.65 -0.29
C 0.61 -0.58 -0.70
C 2.06 -0.30 -1.02
C 2.85 0.16 0.20
H -4.27 -1.09 -0.36
H -1.13 1.88 1.64
H -3.34 -0.06 1.15
H 0.52 -1.31 0.11
H 0.07 -0.97 -1.57
H 2.10 0.46 -1.80
H 2.49 -1.21 -1.43
H 3.89 0.35 -0.06
H 2.44 1.08 0.61
H 2.83 -0.60 0.98

19
product, -34 kJ/mol relative to the reactant
C -3.06 -1.27 0.12
C -2.18 -0.31 0.20
C -1.35 0.71 0.30
C -1.78 2.02 0.85
O -2.88 2.27 1.25
O -0.04 0.72 -0.06
C 0.45 -0.52 -0.57
C 1.91 -0.33 -0.94
C 2.78 0.02 0.26
H -3.68 -1.40 -0.76
H -0.97 2.77 0.85
H -3.21 -1.96 0.94
H 0.33 -1.29 0.19
H -0.14 -0.81 -1.44
H 1.98 0.45 -1.70
H 2.25 -1.26 -1.39
H 3.82 0.12 -0.03
H 2.45 0.96 0.72
H 2.71 -0.76 1.03

Changing bonds at start, saddle and product (Å; atoms numbered as listed): O5–H12 0.96, 1.32, 4.26; C1–H12 2.86, 1.31, 1.08


CCC1=C(CN)N(C)CC1 → C.C=C1CCN(C)/C1=C/N (loss of methane)

26
reactant, positions in Å
C -0.64 -3.04 -0.54
C 0.50 -2.02 -0.48
C 0.13 -0.79 0.27
C -0.15 0.44 -0.23
C -0.07 0.87 -1.65
N 1.14 1.67 -1.89
N -0.64 1.32 0.76
C -0.30 2.73 0.67
C -0.26 0.71 2.04
C -0.22 -0.79 1.74
H -0.33 -3.95 -1.06
H -0.96 -3.33 0.46
H -1.50 -2.62 -1.06
H 1.36 -2.49 0.00
H 0.82 -1.77 -1.49
H -0.13 -0.02 -2.29
H -0.93 1.49 -1.88
H 1.21 1.92 -2.87
H 1.96 1.11 -1.67
H -0.88 3.26 1.43
H 0.77 2.91 0.84
H -0.57 3.12 -0.30
H 0.74 1.06 2.32
H -0.96 0.99 2.83
H -1.20 -1.25 1.90
H 0.50 -1.32 2.36

26
transition state, 324 kJ/mol above the reactant
C -1.07 -1.80 -2.66
C 0.99 -1.94 0.16
C 0.47 -0.85 0.80
C 0.06 0.36 0.20
C -0.07 0.56 -1.24
N 1.20 0.69 -1.95
N -0.57 1.18 1.13
C -0.50 2.62 0.98
C -0.18 0.70 2.46
C 0.08 -0.79 2.26
H -0.28 -1.76 -3.40
H -1.07 -2.64 -1.98
H -2.03 -1.40 -2.95
H 1.19 -2.85 0.71
H 1.21 -1.93 -0.89
H -0.63 -0.38 -1.64
H -0.70 1.41 -1.47
H 1.09 0.36 -2.90
H 1.90 0.09 -1.52
H -1.18 3.09 1.69
H 0.52 2.99 1.15
H -0.81 2.91 -0.02
H 0.74 1.21 2.78
H -0.97 0.92 3.19
H -0.83 -1.36 2.41
H 0.84 -1.17 2.93

26
product, 60 kJ/mol relative to the reactant
C -1.56 -2.12 -1.99
C 1.76 -1.49 0.25
C 0.82 -0.64 0.69
C 0.28 0.56 0.05
C 0.52 1.04 -1.19
N 1.31 0.38 -2.16
N -0.59 1.19 0.98
C -0.82 2.60 0.83
C -0.18 0.75 2.31
C 0.18 -0.71 2.06
H -0.85 -2.24 -2.79
H -1.54 -3.00 -1.35
H -2.56 -2.00 -2.41
H 2.08 -2.30 0.89
H 2.26 -1.38 -0.70
H -1.31 -1.24 -1.40
H 0.12 1.99 -1.49
H 1.13 0.74 -3.08
H 1.17 -0.62 -2.16
H -1.43 2.95 1.66
H 0.12 3.18 0.82
H -1.36 2.80 -0.10
H 0.70 1.31 2.66
H -1.00 0.89 3.02
H -0.73 -1.31 2.02
H 0.85 -1.13 2.81

Changing bonds at start, saddle and product (Å; atoms numbered as listed): C1–C2 1.53, 3.50, 4.06; C5–H16 1.09, 1.16, 2.93; C1–H16 3.53, 1.81, 1.09